Calculated reactions (gas phase, electronic energies; relative to separate molecules; closed-shell steps only; machine-learned potential)

{
  "reactant": "C1=CCSC=C1.Cc1ososc1C",
  "reactions_kj_mol": [
    {
      "product": "CC12OS(=O)C1(C)SC1C=CSCC12",
      "barrier": 93,
      "error": 4
    },
    {
      "product": "C=C1SOSO[C@]1(C)[C@H]1C=CSCC1",
      "barrier": 159,
      "error": 4,
      "type": "addition"
    }
  ]
}
{
  "reactant": "C=C1PCCS1.O=C1NCC1Cl",
  "reactions_kj_mol": [
    {
      "product": "Cl[C@H]1CN=C1OC[C@@H]1PCCS1",
      "barrier": 187,
      "error": 4,
      "type": "addition"
    },
    {
      "product": "O=C1[C@H](Cl)CNC[C@]12PCCS2",
      "barrier": 224,
      "error": 4
    },
    {
      "product": "C=C1SCCP1NCC(Cl)C=O",
      "barrier": 250,
      "error": 4
    },
    {
      "product": "C=C1SCCP1O[C@H]1NC[C@H]1Cl",
      "barrier": 255,
      "error": 4,
      "type": "addition"
    }
  ]
}
{
  "reactant": "Cl[C@H]1O[C@H]1Cl.O=C1[C@H]2C[C@@]12O",
  "reactions_kj_mol": [
    {
      "product": "O/C(Cl)=C/Cl.O=C1CC=C1O",
      "barrier": 108,
      "error": 3
    }
  ]
}
{
  "reactant": "C=C=C(CF)C(C)CCC",
  "reactions_kj_mol": [
    {
      "product": "C=C[C@@]1(CF)[C@@H](C)C[C@H]1C",
      "barrier": 242,
      "error": 9
    },
    {
      "product": "C=CCCC.CC#CCF",
      "barrier": 250,
      "error": 3
    },
    {
      "product": "C#CC(=C)C(C)CCC.F",
      "barrier": 280,
      "error": 3,
      "type": "loss of hydrogen fluoride"
    }
  ]
}
{
  "reactant": "CCCC(C=O)SCC",
  "reactions_kj_mol": [
    {
      "product": "CCCC=C=O.CCS",
      "barrier": 297,
      "error": 9
    },
    {
      "product": "CCC[C-]1C(O)[S+]1CC",
      "barrier": 298,
      "error": 3
    },
    {
      "product": "CCS[C@H]1CCC[C@@H]1O",
      "barrier": 326,
      "error": 3
    },
    {
      "product": "C=O.CC/C=C/SCC",
      "barrier": 330,
      "error": 3,
      "type": "loss of formaldehyde"
    }
  ]
}
{
  "reactant": "CP1CCCN1.C[C@H]1B[C@@H]1O",
  "reactions_kj_mol": [
    {
      "product": "C/C=C/O.CP1CCBCN1",
      "barrier": 155,
      "error": 3
    }
  ]
}
{
  "reactant": "C=CP(O)C(=C)C",
  "reactions_kj_mol": [
    {
      "product": "C=C[P+]([O-])=C(C)C",
      "barrier": 198,
      "error": 2,
      "type": "[1,4] hydrogen shift"
    },
    {
      "product": "C[C@]12CC[C@H]1P2O",
      "barrier": 204,
      "error": 2
    },
    {
      "product": "C=C1CC(C)P1O",
      "barrier": 238,
      "error": 9
    },
    {
      "product": "C#C.CC(C)=PO",
      "barrier": 259,
      "error": 2,
      "type": "loss of acetylene"
    },
    {
      "product": "C#CC.C/C=P/O",
      "barrier": 262,
      "error": 2
    },
    {
      "product": "C=C1CCCP1O",
      "barrier": 279,
      "error": 9
    },
    {
      "product": "C=C(C)P1OC1C",
      "barrier": 291,
      "error": 2
    }
  ]
}
{
  "reactant": "C=C1NSC1=O.CC(C)N=C=N",
  "reactions_kj_mol": [
    {
      "product": "CC(C)N(C#N)C1(C)NSC1=O",
      "barrier": 117,
      "error": 4,
      "type": "addition"
    },
    {
      "product": "CC(C)/N=C(\\N)CC1=NSC1=O",
      "barrier": 130,
      "error": 4,
      "type": "addition"
    },
    {
      "product": "CC(C)=NC(=N)CC1NSC1=O",
      "barrier": 141,
      "error": 4,
      "type": "addition"
    },
    {
      "product": "CC(C)N=C=NCC1=C(O)SN1",
      "barrier": 189,
      "error": 4,
      "type": "addition"
    }
  ]
}
{
  "reactant": "CC/C=N/C(N)NC",
  "reactions_kj_mol": [
    {
      "product": "CC/C=N/C=N.CN",
      "barrier": 227,
      "error": 2,
      "type": "loss of methylamine"
    },
    {
      "product": "CCC(N)/N=C/NC",
      "barrier": 228,
      "error": 2,
      "type": "[1,3] shift of a group"
    },
    {
      "product": "C/C=C/N=C/N.CN",
      "barrier": 271,
      "error": 2,
      "type": "loss of methylamine"
    }
  ]
}
{
  "reactant": "CCCC1CCN1C",
  "reactions_kj_mol": [
    {
      "product": "C=CCCC.C=NC",
      "barrier": 261,
      "error": 9,
      "type": "retro-[2+2] cycloaddition"
    },
    {
      "product": "C=NCCCCCC",
      "barrier": 262,
      "error": 9
    },
    {
      "product": "C=C.CCC/C=N/C",
      "barrier": 263,
      "error": 9,
      "type": "retro-[2+2] cycloaddition"
    }
  ]
}
{
  "reactant": "N=C([O-])C(Cl)CCO",
  "reactions_kj_mol": [
    {
      "product": "N[C@]1([O-])OCC[C@@H]1Cl",
      "barrier": 95,
      "error": 2
    },
    {
      "product": "NC(=O)C1CCO1.[Cl-]",
      "barrier": 224,
      "error": 2,
      "type": "loss of chloride"
    },
    {
      "product": "NC(=O)C(Cl)C[CH-]O",
      "barrier": 294,
      "error": 2
    }
  ]
}
{
  "reactant": "C=NC[C@H]1CNC=C[C@H]1C",
  "reactions_kj_mol": [
    {
      "product": "C[C@H]1[C@@H]2CN=C[C@H]1CNC2",
      "barrier": 145,
      "error": 3
    },
    {
      "product": "C=NC[C@H]1CN=CC[C@H]1C",
      "barrier": 204,
      "error": 9
    },
    {
      "product": "C=NC.CC1C=CNC=C1",
      "barrier": 232,
      "error": 3
    },
    {
      "product": "C=NC[C@H]1CN[C@@H]2C[C@H]1C2",
      "barrier": 326,
      "error": 3
    },
    {
      "product": "C=C[C@@H](C)[C@H](C=N)CN=C",
      "barrier": 409,
      "error": 9
    },
    {
      "product": "C=NCC(C)/C(C)=C\\C=N",
      "barrier": 416,
      "error": 9
    }
  ]
}